Calculated barriers (gas phase, electronic energies; relative to separate molecules; closed-shell steps only; machine-learned potential)

From C1=N[C@H]2O[C@H]2C1.CN1C=CO1
* CN1C[C@H](N2C=C[C@@H]3O[C@@H]32)O1, barrier 38.5 ± 0.8 kcal/mol
* CN1O[C@@H]2[C@H]1[C@H]1C[C@@H]2OC=N1, barrier 46.3 ± 0.8 kcal/mol
From C=C(N)/C=N\CCC
* CC/C=N\C=C(/C)N, barrier 35.0 ± 0.6 kcal/mol
* C=C.C=NCC(=C)N, barrier 58.3 ± 0.6 kcal/mol
* CCC/N=C\C(C)=N, barrier 63.3 ± 0.6 kcal/mol
From CCC(OC)/C(N)=C/N
* C=O.CC/C=C(\N)CN, barrier 52.3 ± 0.7 kcal/mol
* C=O.CC/C=C(/N)CN, barrier 54.2 ± 0.7 kcal/mol
* C=C.CO/C=C(\N)CN, barrier 63.2 ± 0.7 kcal/mol
* CC[C@H]1O[C@@]1(N)[C@H](C)N, barrier 79.4 ± 0.6 kcal/mol
From C=C(CC)CF.O=C1C=C1CS
* C/C=C(/CF)C[C@H]1C(=O)[C@@H]1CS, barrier 27.4 ± 0.8 kcal/mol
* CC[C@H](CF)C[C@H]1C(=O)/C1=C/S, barrier 34.9 ± 0.9 kcal/mol
From CC1(CN)CC1=C=S
* C=C(CN)CC#CS, barrier 39.1 ± 0.6 kcal/mol
* C/C(CN)=C1\CC1=S, barrier 50.0 ± 0.6 kcal/mol
* C/C(=C\N)CC=C=S, barrier 55.7 ± 2.1 kcal/mol
* C=N.CC1CC1=C=S, barrier 104.1 ± 0.6 kcal/mol
From CCOCOCN
* CCOC=O.CN, barrier 63.9 ± 0.5 kcal/mol
* C=C.NCOCO, barrier 73.5 ± 0.5 kcal/mol
* CC=O.COCN, barrier 74.6 ± 0.5 kcal/mol
From [BH3-]O/C(OCC#C)=[O+]\C
* C/[O+]=C1\O[BH2-]C=CCO1, barrier 36.4 ± 0.7 kcal/mol
* BOC1(OC)OCC1=C, barrier 41.9 ± 0.6 kcal/mol
From C=C=C(CS)C(O)P(C)C
* C=C[C@]1([C@@H](O)P(C)C)CS1, barrier 36.8 ± 0.7 kcal/mol
* C=S.CC#CC(O)P(C)C, barrier 42.3 ± 0.7 kcal/mol
* CC#CCS.CP(C)C=O, barrier 46.8 ± 0.7 kcal/mol
* C=C/C(=C\O)CS.C=PC, barrier 48.4 ± 0.7 kcal/mol
* C=C=CC(O)P(C)C.C=S, barrier 82.7 ± 0.7 kcal/mol